Computed activation energies (gas phase, no zero-point energy; relative to separate molecules; machine-learned potential)

reaction, barrier (kcal/mol)
C=C(C)C1(CO)C=CC1 -> C=C/C=C(\CO)C(=C)C | 34.9 ± 0.4
C=C(C)C1(CO)C=CC1 -> C=C/C=C(/CO)C(=C)C | 37.6 ± 0.4
C=C(C)C1(CO)C=CC1 -> C=O.CC(C)=C1C=CC1 | 42.9 ± 0.4
C=C(C)C1(CO)C=CC1 -> CC1(C)OCC12C=CC2 | 66.9 ± 0.4
C=C(C)C1(CO)C=CC1 -> C=C(C)[C@]12CC[C@H]1OC2 | 69.0 ± 0.4
C=C(C)C1(CO)C=CC1 -> C#CC.OCC1=CCC1 | 77.7 ± 0.4
CC1(OCS)C=C(Br)N1 -> C/C(=C/C(=N)Br)OCS | 23.1 ± 0.6
CC1(OCS)C=C(Br)N1 -> CC1(OCS)CC(Br)=N1 | 29.4 ± 0.6
CC1(OCS)C=C(Br)N1 -> C=S.CC1(O)C=C(Br)N1 | 43.8 ± 0.6
CC1(OCS)C=C(Br)N1 -> CC1=CC(Br)N1.O=CS | 48.8 ± 0.6
CC1(OCS)C=C(Br)N1 -> Br.C#C/N=C(\C)OCS | 51.3 ± 0.6
CC1(OCS)C=C(Br)N1 -> C[C@]12N[C@H](Br)[C@H]1SCO2 | 61.0 ± 0.6
CC1(OCS)C=C(Br)N1 -> CC1=CC(Br)=N1.OCS | 64.2 ± 0.7
CC1(OCS)C=C(Br)N1 -> C[C@]1(OCS)[C@H]2[C@H](Br)N21 | 81.8 ± 2.1
C#CC(S)CC.S=CCC1=CC1 -> CCC(S)/C=C/S/C=C/C1=CC1 | 24.4 ± 0.8
C#CC(S)CC.S=CCC1=CC1 -> C=C(S/C=C/C1=CC1)C(S)CC | 25.5 ± 0.8